Computed reactions and their energies (gas phase, no zero-point energy; products apart; closed-shell steps only)

CN1CC(F)C2=C1[N:2](C)[O:1]2 → CN1CC(F)C(=[O:1])/C1=[N:2]/C (ring opening): broken O1-N2; reaction energy -80.8 ± 0.7 kcal/mol

C=C1PC2=C(S1)[S:1][O:2]C=C2 → C=c1[pH]/c(=C/C=[O:2])c(=[S:1])s1 (ring opening): broken S1-O2; reaction energy -12.7 ± 0.7 kcal/mol

C=C1SC2=[C:2](C=COS2)[PH:1]1 → C=C1SC2=[S+]OC=C[CH:2]2[P-:1]1 ([1,2] hydrogen shift): broken P1-H3; formed C2-H3; reaction energy 34.1 ± 2.1 kcal/mol

C=C1[PH:1]C2=C(SOC=C2)[S:2]1 → C=C1[P-:1]C2=C(SOC=C2)[SH+:2]1 (hydrogen shift): broken P1-H3; formed S2-H3; reaction energy 41.0 ± 0.7 kcal/mol

COC1CC[NH:1][CH2:2][O:3]1 → COC(CC[N:1]=[CH2:2])[OH:3] (rearrangement): broken N1-H4, C2-O3; formed O3-H4; reaction energy 8.6 ± 0.6 kcal/mol

CO[CH:1]1[CH2:2]CNC[O:3]1 → CO/[CH:1]=[CH:2]/CNC[OH:3] (rearrangement): broken C1-O3, C2-H4; formed O3-H4; reaction energy 17.6 ± 0.6 kcal/mol

CO[CH:1]1CCN[CH2:2][O:3]1 → CO[CH2:1]CCN[CH:2]=[O:3] (rearrangement): broken C1-O3, C2-H4; formed C1-H4; reaction energy -8.4 ± 0.6 kcal/mol

COC1OC[NH:3][CH2:2][CH2:1]1 → COC(OC[NH2:3])[CH:1]=[CH2:2] (rearrangement): broken C1-H4, C2-N3; formed N3-H4; reaction energy 17.4 ± 0.6 kcal/mol

COC1OC[NH:3][CH2:2][CH2:1]1 → COC(OC[N:3]=[CH2:2])[CH3:1] (rearrangement): broken C1-C2, N3-H4; formed C1-H4; reaction energy 19.0 ± 0.6 kcal/mol

CC[C@H](C)[C@@:1]1(NC)[CH2:2][NH:3]1 → CC[C@H](C)[C@H:1](NC)[CH:2]=[NH:3] (rearrangement): broken C1-N3, C2-H4; formed C1-H4; reaction energy -13.2 ± 0.6 kcal/mol

CC[C@H](C)[C@@:1]1(NC)[CH2:2][NH:3]1 → CCC(C)/[C:1](NC)=[N:3]\[CH3:2] (rearrangement): broken C1-C2, N3-H4; formed C2-H4; reaction energy -18.9 ± 0.6 kcal/mol

CC[C@H:1](C)[C@@:2]1([NH:3]C)CN1 → CC/[C:1](C)=[C:2]1\CN1.C[NH2:3] (loss of methylamine): broken C1-H4, C2-N3; formed N3-H4; reaction energy 28.6 ± 0.6 kcal/mol

CC[C@H:1](C)[C@@:2]1(NC)C[NH:3]1 → CC[CH2:1]C.CN[C:2]1=[N:3]C1 (fragmentation): broken C1-C2, N3-H4; formed C1-H4; reaction energy 21.1 ± 0.6 kcal/mol